[1,3] hydrogen shift, calculated barrier and reaction energy (gas phase, electronic energies; closed-shell steps only; machine-learned potential, ±0.6 kcal/mol)

(barrier, reaction energy; kcal/mol)
CC(=O)OCCN=O | C=C(O)OCCN=O | 76.4 | 27.3
C#CC(CC)C(=O)SC | C#C/C(CC)=C(/O)SC | 67.0 | 14.6
C[C@]12CNC(=S)[C@@]1(N)C2 | C[C@]12CN=C(S)[C@@]1(N)C2 | 42.4 | 12.9
CN(C)CCN=O | CN(C)C/C=N/O | 59.5 | -16.2
CC(N=O)P(C)C | C/C(=N/O)P(C)C | 57.8 | -15.0
CC(=C=CN)OC(C)(C)Cl | C/C(=C\C=N)OC(C)(C)Cl | 48.4 | -16.9